Computed reactions and their energies (gas phase, no zero-point energy; reactants and products apart; closed-shell steps only; from a machine-learned potential)

reaction, reaction energy (kJ/mol)
Cl[C@H]1C[C@H]2[C@@H]1P2Cl -> ClPC1=CC(Cl)C1 | 25 ± 2
Cl[C@H]1C[C@H]2[C@@H]1P2Cl -> ClP[C@H]1C=C[C@@H]1Cl | 29 ± 2
Cl[C@H]1C[C@H]2[C@@H]1P2Cl -> ClPC1C=C(Cl)C1 | 21 ± 2
Cl[C@H]1C[C@H]2[C@@H]1P2Cl -> Cl.ClP1[C@H]2C=C[C@H]21 | 101 ± 2
Cl[C@H]1C[C@H]2[C@@H]1P2Cl -> ClC1C=CP(Cl)C1 | -110 ± 2
Cl[C@H]1C[C@H]2[C@@H]1P2Cl -> C=CP(Cl)/C=C/Cl | -15 ± 2
CC1=CNCO1.N/C=C1\OC1F -> C[C@]1([C@]2(CN)O[C@H]2F)C=NCO1 | -177 ± 4
C=C(C)N(CC)O/C=N/C -> CC/N=C(/C)CN(C)C=O | -225 ± 3
C=C(C)N(CC)O/C=N/C -> CCN=C(C)C.CN=C=O | -192 ± 3
C=C(C)N(CC)O/C=N/C -> CC/N=C(\C)CN(C)C=O | -234 ± 3
CCC(SC)C(=O)Cl -> CCC(=C=O)SC.Cl | 113 ± 2
CCC(SC)C(=O)Cl -> C=S.CC/C=C(\O)Cl | 188 ± 2
CCC(SC)C(=O)Cl -> CCC(Cl)C(=O)SC | -4 ± 2
CCC(SC)C(=O)Cl -> C=C.CS/C=C(\O)Cl | 195 ± 2
CCC(SC)C(=O)Cl -> CC/C(SC)=C(\O)Cl | 77 ± 2
C=CN=C=C(S)OC#N -> C=CN=C=C=S.N=C=O | -37 ± 9
C=CN=C=C(S)OC#N -> N#CO/C(S)=C1\CC=N1 | -28 ± 3
C=CN=C=C(S)OC#N -> C=C[NH+]=C=C([S-])OC#N | 22 ± 3
C=CN=C=C(S)OC#N -> C=CN=C=C=S.N#CO | 66 ± 9
C=CN=C=C(S)OC#N -> C=C/N=C\C(=S)OC#N | -72 ± 3
C=CN=C=C(S)OC#N -> N#CCC1N=C1C(=O)S | -129 ± 3
C=CC(/C=C/C(C)CC)=C\O -> C/C=C(C=O)/C=C/C(C)CC | -26 ± 2
C=CC(/C=C/C(C)CC)=C\O -> C=C[C@H](C=O)/C=C/[C@H](C)CC | 6 ± 2
C[C@H]1[C@H]2CN[C@@H]12 -> C=CC(C)C=N | -101 ± 2
CC(C)=NCN.CC/C(F)=C/Cl -> C/C=C(\F)C(Cl)C(C)(C)NCN | -65 ± 4
CC(C)=NCN.CC/C(F)=C/Cl -> C=C(C)N(CN)C(F)(CC)CCl | -52 ± 4
C=CC12CC(CC)=C(C1)O2 -> C=C[C@@]12C[C@@](CC)([C]O1)C2 | -114 ± 2
C=C/C=C/F.CC(C)C(=O)S -> CC(/C=C/F)OC(=S)C(C)C | -49 ± 3
C=C/C=C/F.CC(C)C(=O)S -> C=CCC(F)OC(=S)C(C)C | -62 ± 3
C=C/C=C/F.CC(C)C(=O)S -> C/C=C/C(F)SC(=O)C(C)C | -95 ± 3
C=C/C=C/F.CC(C)C(=O)S -> C=CC(CF)OC(=S)C(C)C | -37 ± 3
C/C(CF)=N/O.CPC1NCS1 -> CP[C@H]1SCN1[C@@](C)(CF)NO | -34 ± 4
C/C(CF)=N/O.CPC1NCS1 -> CP([C@H]1NCS1)[C@](C)(CF)NO | -44 ± 4
CC(CCl)C(=O)N(C)S -> C=C(C)C(=O)N(C)S.Cl | 86 ± 3
CC(CCl)C(=O)N(C)S -> C/C(CCl)=C(/O)N(C)S | 102 ± 3
CC(CCl)C(=O)N(C)S -> C=NC(=O)C(C)CCl.S | 64 ± 3
CC(CCl)C(=O)N(C)S -> CC(Cl)CC(=O)N(C)S | -3 ± 3
CC(CCl)C(=O)N(C)S -> C/C=C/Cl.CN(S)[C]O | 278 ± 3
CC(CCl)C(=O)N(C)S -> CC1CCN(S)C1=O.Cl | -9 ± 3
CC(CCl)C(=O)N(C)S -> CC(C=O)CCl.CN=S | 209 ± 9